Lowest calculated barriers found (gas phase, no zero-point energy; products apart; closed-shell steps only)

# C[SiH2]C[C@H](C)[C@@H](C)N
* C=CC(C)C[SiH2]C.N, barrier 304 ± 2 kJ/mol, reaction energy 68 ± 2 kJ/mol  (loss of ammonia)
* C.C[SiH2]CC(C)C=N, barrier 357 ± 9 kJ/mol, reaction energy 65 ± 2 kJ/mol  (loss of methane)
* CC=N.CCC[SiH2]C, barrier 417 ± 2 kJ/mol, reaction energy 75 ± 2 kJ/mol

# C=N[C@H]1[C@@H](C)[C@H]1F
* C=CC(F)/C=N\C, barrier 144 ± 2 kJ/mol, reaction energy -31 ± 2 kJ/mol
* C[C@@H]1CN=C[C@@H]1F, barrier 176 ± 2 kJ/mol, reaction energy -133 ± 2 kJ/mol  ([1,3] shift of a group)
* C[C@@H]1C=NC[C@@H]1F, barrier 194 ± 9 kJ/mol, reaction energy -143 ± 2 kJ/mol  ([1,3] shift of a group)
* C=CC(F)/C=N/C, barrier 195 ± 2 kJ/mol, reaction energy -48 ± 2 kJ/mol
* C=N/C=C\C(C)F, barrier 230 ± 9 kJ/mol, reaction energy -65 ± 2 kJ/mol
* C=N/C=C(\F)CC, barrier 265 ± 2 kJ/mol, reaction energy -60 ± 2 kJ/mol